Isomers, calculated energies in kcal/mol (gas phase, no zero-point energy; best shapes found; from a machine-learned potential, ±0.6 kcal/mol)

NCC1(N)C=NOCC1  0.0
C=CC(N)(/C=N\O)CN  10.0
C=NOCCC(=N)CN  11.6
N[C@@]12CCON[C@@H]1NC2  16.6
NC[C@@]12CCON[C@@H]1N2  19.8
NCC1(N)[C]NOCC1  33.4

C=C(Br)C(Br)CN  0.0
NC/C=C(/Br)CBr  2.4
C=C(CN)C(Br)Br  5.2
NCC1CC1(Br)Br  12.3
C=C(Br)[C-](Br)C[NH3+]  50.8